Ring closure (ring of 4): 12 computed examples (electronic energies, gas phase; closed-shell steps only; ±2 kJ/mol)

barrier, reaction energy in kJ/mol
CSC(=C=O)/C=N/C(C)F | CSC1=CN(C(C)F)C1=O | 90 | 33
C/C=C/C(=C=S)CCOC | COCCC1=CC(C)C1=S | 120 | -6
BC=C=CC=C | B/C=C1/C=CC1 | 148 | -10
C=NC(=C)C(C)=O | CC(=O)C1=NCC1 | 156 | 10
C=C(/C=C/N)CO | NC1C=C(CO)C1 | 160 | 61
C=N/C(O)=C/C(=O)SC | CSC(=O)C1CN=C1O | 184 | 40
C=C(/N=C\C)C(Br)CCC | CCC[C@H](Br)C1=N[C@@H](C)C1 | 188 | 12
C=C/C(N)=C/[SiH2]C | C[SiH2]C1CC=C1N | 195 | 45
C=C/C(C)=C(/C)OCN | CC1=CCC1(C)OCN | 207 | 33
C#CC1(CC)CCN1 | CCC12[C-]=C[NH+]1CC2 | 241 | 209
C=C(C=O)C(C)F | CC(F)C1=COC1 | 242 | 121
C=C1C(=O)OCCC1OCF | FCOC1CCOC2=C1CO2 | 266 | 173